Calculated reactions (electronic energies, gas phase; relative to separate molecules; closed-shell steps only; from a machine-learned potential)

# CCC[C@H]1O[C@H]1C#N
* CCCC(=O)CC#N, barrier 56.6 ± 2.1 kcal/mol
* CC/C=C/C(O)C#N, barrier 62.0 ± 0.6 kcal/mol
* CC/C=C\OC=C=N, barrier 64.1 ± 0.6 kcal/mol
* CCCCC(=O)C#N, barrier 66.9 ± 2.1 kcal/mol


# S=C1CCN2CC1O2
* O=[N+]1CC=C([S-])CC1, barrier 30.1 ± 2.1 kcal/mol
* C=NCCC(=S)C=O, barrier 36.5 ± 2.2 kcal/mol
* C=[N+]1CCC([S-])=CO1, barrier 40.5 ± 2.1 kcal/mol
* S=C1C[C@H]2NC[C@@H]1O2, barrier 60.1 ± 0.7 kcal/mol
* SC1=CCN2CC1O2, barrier 60.2 ± 0.6 kcal/mol
* SC1=C2CN(CC1)O2, barrier 66.7 ± 0.6 kcal/mol
* C=CN1CC(C=S)O1, barrier 75.2 ± 0.6 kcal/mol
* ON1C=CC(=S)CC1, barrier 86.9 ± 0.6 kcal/mol


# CPNCCCC=N
* C/P=N/CCCCN, barrier 38.1 ± 0.6 kcal/mol
* CP1NCCCCN1, barrier 58.7 ± 2.1 kcal/mol
* C=CN.C=CNPC, barrier 64.2 ± 2.1 kcal/mol
* C=CCC=N.CPN, barrier 76.8 ± 0.6 kcal/mol
* CPNCC/C=C/N, barrier 91.0 ± 0.6 kcal/mol
* C#N.CCCNPC, barrier 103.3 ± 0.6 kcal/mol
* C=NPC.CCC=N, barrier 106.2 ± 0.6 kcal/mol


# C#C[C@H]1O[C@H]1N.C/N=C/N(C)P
* C=N[C@@H](/C=C/[C@H]1O[C@H]1N)N(C)P, barrier 39.1 ± 0.8 kcal/mol


# CN1ON=C1F
* C/N=C(\F)N=O, barrier 23.8 ± 2.0 kcal/mol
* C/N=C(/F)N=O, barrier 29.9 ± 2.1 kcal/mol


# CC1(C)COC2N=C21
* C=O.CC(C)=C1C=N1, barrier 36.5 ± 0.6 kcal/mol


# CC1(N(C#N)C#CO)CCN1
* CC1(N(C#[NH+])C#C[O-])CCN1, barrier 44.7 ± 0.8 kcal/mol
* C/C(CCNC#N)=N\C#CO, barrier 52.0 ± 0.8 kcal/mol
* CC1([N+](=C=C[O-])C#N)CCN1, barrier 56.9 ± 0.8 kcal/mol
* CC1=CCN1.N#CNC#CO, barrier 81.4 ± 0.8 kcal/mol


# CC(F)/C=C/N.CC1CSN1O
* C[C@H](F)C[C@H](N)ON1SC[C@H]1C, barrier 38.0 ± 0.8 kcal/mol
* C[C@H](F)[C@H](CN)ON1SC[C@H]1C, barrier 59.3 ± 0.9 kcal/mol


# C=C=CCNCN
* C=CC=C.N=CN, barrier 42.9 ± 0.5 kcal/mol
* C#CC.C=NCN, barrier 50.3 ± 0.5 kcal/mol
* C=C=CCN.C=N, barrier 56.7 ± 0.5 kcal/mol
* C=C=CCN=C.N, barrier 57.6 ± 0.5 kcal/mol


# CC(=O)NC(C)(C)C
* C/C(O)=N\C(C)(C)C, barrier 46.6 ± 0.6 kcal/mol
* C=C(C)C.CC(=N)O, barrier 60.0 ± 0.6 kcal/mol
* C=C(O)NC(C)(C)C, barrier 66.3 ± 0.6 kcal/mol
* C=C=O.CC(C)(C)N, barrier 74.9 ± 0.6 kcal/mol
* C.CC(C)(C)N=C=O, barrier 84.2 ± 0.6 kcal/mol
* C.CC(=O)N=C(C)C, barrier 99.6 ± 0.6 kcal/mol


# CC(O)O.N=CCF
* C[C@H](O)O[C@H](N)CF, barrier 44.2 ± 0.6 kcal/mol
* C[C@H](O)O[C@@H](N)CF, barrier 44.7 ± 0.6 kcal/mol


# CC(=C=C=O)SCO
* C=O.CC(=S)C=C=O, barrier 18.2 ± 0.6 kcal/mol
* CC#CC=O.OC=S, barrier 46.1 ± 0.6 kcal/mol
* C=S.CC(O)=C=C=O, barrier 64.5 ± 0.6 kcal/mol